Computed reactions, easiest found (gas phase, no zero-point energy; reactants and products apart)

Reactions of O=C=C=C1NC2COC1=C2O
- O=C=C=C1N[C@@H]2C[C@]2(O)C1=O: barrier 80 ± 9 kJ/mol, ΔE = -358 ± 9 kJ/mol
Reactions of FCC1C[SiH2]1.O=C[C@@]12C[C@@H]1N2
- [O-]/C=C1/CC2C(CF)C[SiH2][NH+]12: barrier 124 ± 3 kJ/mol, ΔE = -263 ± 3 kJ/mol
Reactions of CN/C=C(/N)F
- C/N=C/[C]N.F: barrier 179 ± 2 kJ/mol, ΔE = 169 ± 2 kJ/mol
- CNC=C=N.F: barrier 242 ± 2 kJ/mol, ΔE = 103 ± 2 kJ/mol
- CN[C]C(N)F: barrier 243 ± 2 kJ/mol, ΔE = 105 ± 2 kJ/mol
- CNCC(=N)F: barrier 271 ± 2 kJ/mol, ΔE = -35 ± 2 kJ/mol